Calculated reactions, lowest barriers found (gas phase, no zero-point energy; reactants and products apart)

reaction, barrier, reaction energy (kcal/mol)
Cc1nc(=O)o[nH]1.NC1=C(O)CO1 -> CC1=NC(O)(OC2=C(N)OC2)ON1 | 37.2 ± 0.9 | 2.2 ± 0.9
C/C(CCl)=[O+]\[B-](F)(F)F -> CC(F)(CCl)OB(F)F | 25.2 ± 0.6 | 5.3 ± 0.6
C/C(CCl)=[O+]\[B-](F)(F)F -> C/C(O)=C\Cl.FB(F)F | 68.0 ± 0.6 | 20.2 ± 0.6
N#CC1(CN)C=CN1 -> N#C/C(=C\C=N)CN | 30.8 ± 0.6 | -19.5 ± 0.6
N#CC1(CN)C=CN1 -> N#C/C(=C/C=N)CN | 31.6 ± 0.6 | -19.0 ± 0.6
N#CC1(CN)C=CN1 -> N#CC1(CN)CC=N1 | 44.8 ± 0.6 | -8.2 ± 0.6
N#CC1(CN)C=CN1 -> C=N.N#CC1=CCN1 | 56.2 ± 0.6 | 24.9 ± 0.6
N#CC1(CN)C=CN1 -> C=N.N=C=C1C=CN1 | 60.9 ± 0.6 | 55.7 ± 0.6
N#CC1(CN)C=CN1 -> C=CN/C(C#N)=C\N | 64.5 ± 2.1 | -19.8 ± 0.6
N#CC1(CN)C=CN1 -> C#N.NCC1=CC=N1 | 77.2 ± 0.6 | 55.1 ± 0.6
C/N=N\C(CN)C(=O)Cl -> CC(CN)C(=O)Cl.N#N | 37.8 ± 2.1 | -67.0 ± 0.6
C/N=N\C(CN)C(=O)Cl -> C=N.CN/N=C/C(=O)Cl | 39.6 ± 0.6 | 11.1 ± 0.6
C/N=N\C(CN)C(=O)Cl -> C/N=N\C=C(\O)Cl.C=N | 42.7 ± 0.6 | 38.0 ± 0.7
C/N=N\C(CN)C(=O)Cl -> CN=N.N/C=C/C(=O)Cl | 47.4 ± 0.6 | 0.7 ± 0.6
C/N=N\C(CN)C(=O)Cl -> C/N=N\[C@H]1CN[C@]1(O)Cl | 57.9 ± 0.7 | 16.0 ± 0.6
C/N=N\C(CN)C(=O)Cl -> C=N/N=C/CN.O=CCl | 61.4 ± 0.6 | 13.1 ± 0.6
C/N=N\C(CN)C(=O)Cl -> C/N=N\C(CN)=C(\O)Cl | 73.4 ± 0.7 | 17.5 ± 0.6